[R]C(C)=C=O with silane (addition): calculated barriers for 13 substituents R (electronic energies, gas phase; relative to separate molecules; lowest routes found; ±0.6 kcal/mol)

R = methyl: CC(C)=C=O.[SiH4] → CC(C)([SiH3])C=O

barrier, kcal/mol
CC(O)=C=O.[SiH4] → CC(O)([SiH3])C=O: 21
CC(=C=O)OC(F)(F)F.[SiH4] → CC([SiH3])(C=O)OC(F)(F)F: 22
CC#CC(C)=C=O.[SiH4] → CC#CC(C)([SiH3])C=O: 24
CC(=C=O)c1cccs1.[SiH4] → CC([SiH3])(C=O)c1cccs1: 25
COc1ccc(C(C)=C=O)cc1.[SiH4] → COc1ccc(C(C)([SiH3])C=O)cc1: 28
CC=C=O.[SiH4] → CC([SiH3])C=O: 28
CC(C)=C=O.[SiH4] → CC(C)([SiH3])C=O: 28
COCC(C)=C=O.[SiH4] → COCC(C)([SiH3])C=O: 28
CC(=C=O)CC#N.[SiH4] → CC([SiH3])(C=O)CC#N: 28
CC(=C=O)C(=O)O.[SiH4] → CC([SiH3])(C=O)C(=O)O: 30
CSC(C)=C=O.[SiH4] → CSC(C)([SiH3])C=O: 30
CC(=C=O)B(O)O.[SiH4] → CC([SiH3])(C=O)B(O)O: 34
COC(=O)C(C)=C=O.[SiH4] → COC(=O)C(C)([SiH3])C=O: 35